Reactions found by calculation (electronic energies, gas phase; relative to separate molecules; products apart, ions in contact; closed-shell steps only; machine-learned potential)

reactant: FC[C:2](F)=[NH:1].NB1C/[C:3]1=C/[SH:4]
product: NB1C[C@@:3]1(C=[S:4])[C@:2](F)(CF)[NH2:1]
bonds: broken S4-H5; formed N1-H5, C2-C3
reaction energy: -135 ± 3 kJ/mol
barrier: 80 ± 3 kJ/mol

reactant: FC[C:2](F)=[NH:1].NB1/C(=[CH:4]\S)[CH2:3]1
product: NB1C([C@@H:4](S)[C@:2](F)(CF)[NH2:1])=[CH:3]1
bonds: broken C3-H5; formed N1-H5, C2-C4
reaction energy: -130 ± 3 kJ/mol
barrier: 123 ± 3 kJ/mol

reactant: FC[C:2](F)=[NH:1].NB1/C(=[CH:4]\S)[CH2:3]1
product: NB1C([C@@H:4](S)[NH:1][C@@H:2](F)CF)=[CH:3]1
bonds: broken C3-H5; formed N1-C4, C2-H5
reaction energy: -89 ± 3 kJ/mol
barrier: 152 ± 3 kJ/mol

reactant: FC(=[NH:1])[CH2:2]F.NB1C/[C:3]1=[CH:4]/S
product: NB1C[C:3]1([NH:1]/C(F)=[CH:2]\F)[CH2:4]S
bonds: broken C2-H5; formed N1-C3, H5-C4
reaction energy: -41 ± 3 kJ/mol
barrier: 180 ± 3 kJ/mol

reactant: FC[C:2](F)=[NH:1].S/C=C1/CB1[NH2:3]
product: FC[C:2](F)([NH2:1])[NH:3]B1C/C1=C/S
bonds: broken N3-H4; formed N1-H4, C2-N3
reaction energy: -68 ± 3 kJ/mol
barrier: 234 ± 3 kJ/mol

reactant: C/C(S)=[C:2](/[NH:1]C)[Br:3]
product: CC(S)=[C:2]=[N:1]C.[BrH:3]
bonds: broken N1-H4, C2-Br3; formed Br3-H4
reaction energy: 101 ± 2 kJ/mol
barrier: 137 ± 2 kJ/mol

reactant: C[NH:1]/C(Br)=[C:2](/C)[SH:3]
product: C/[N:1]=C(\Br)[CH:2](C)[SH:3]
bonds: broken N1-H4, S3-H5; formed C2-H5, S3-H4
reaction energy: -34 ± 2 kJ/mol
barrier: 151 ± 2 kJ/mol

reactant: C[NH:1]/C(Br)=C(\S)[CH3:2]
product: C/[N:1]=C(\Br)C(S)=[CH2:2].[H:3][H:4]
bonds: broken N1-H3, C2-H4; formed H3-H4
reaction energy: 112 ± 2 kJ/mol
barrier: 355 ± 2 kJ/mol

reactant: C=C(C[O:1]C)N(C)[BH:2]C
product: C=C1C[O+:1](C)[BH-:2](C)N1C
bonds: formed O1-B2
reaction energy: 20 ± 3 kJ/mol
barrier: 29 ± 3 kJ/mol

reactant: CBN(C)C(=[CH2:1])[CH2:2][O:3][CH3:4]
product: CBN(C)C([CH3:1])=[CH2:2].[O:3]=[CH2:4]
bonds: broken C2-O3, C4-H5; formed C1-H5
reaction energy: 27 ± 3 kJ/mol
barrier: 218 ± 3 kJ/mol

reactant: C=C([CH2:1]OC)[N:2](C)[BH:3]C
product: C=C1[CH:1](OC)[BH-:3](C)[NH+:2]1C
bonds: broken C1-H4; formed C1-B3, N2-H4
reaction energy: 107 ± 3 kJ/mol
barrier: 354 ± 3 kJ/mol

reactant: C1=C[CH2:1]C=[CH:2]C1[CH:3]=[O:4]
product: C1=C[CH:1]=C[C@@H:2]2[C@H]1[C@@H:3]2[OH:4]
bonds: broken C1-H5; formed C2-C3, O4-H5
reaction energy: 44 ± 1 kJ/mol
barrier: 160 ± 2 kJ/mol

reactant: O=[CH:3][CH:1]1C=C[CH2:2]C=C1
product: O=[CH2:3].c1c[cH:2]cc[cH:1]1
bonds: broken C1-C3, C2-H4; formed C3-H4
reaction energy: -21 ± 2 kJ/mol
barrier: 211 ± 1 kJ/mol

reactant: C1=C[CH:1](C=[O:2])C=CC1
product: C1=C[C:1](=C[OH:2])C=CC1
bonds: broken C1-H3; formed O2-H3
reaction energy: -6 ± 1 kJ/mol
barrier: 275 ± 1 kJ/mol

reactant: CCCC[BH:3]N.CO[C:1]#CC=[S:2]
product: CCCC[B:3](N)[S:2]C=C=[CH:1]OC
bonds: broken B3-H4; formed C1-H4, S2-B3
reaction energy: -206 ± 4 kJ/mol
barrier: 79 ± 4 kJ/mol

reactant: C/C(=C\O)[C:1]1(N)N[O:2]1
product: CC(=C\O)/[C:1](N)=[NH+]/[O-:2]
bonds: broken C1-O2
reaction energy: -55 ± 2 kJ/mol
barrier: 123 ± 2 kJ/mol

reactant: C/C(=C\O)[C:1]1(N)[NH:2][O:3]1
product: CC(=C\O)/[C:1](N)=[N:2]\[OH:3]
bonds: broken C1-O3, N2-H4; formed O3-H4
reaction energy: -79 ± 2 kJ/mol
barrier: 217 ± 3 kJ/mol

reactant: C/C(=C\O)[C:1]1([NH2:2])N[O:3]1
product: C/C(=C\O)[C:1](N[OH:3])=[NH:2]
bonds: broken C1-O3, N2-H4; formed O3-H4
reaction energy: -61 ± 2 kJ/mol
barrier: 226 ± 2 kJ/mol

reactant: NC[C@@H](F)OC1=[N:1][C@@H:2]1[OH:3]
product: NCC(F)OC(=[NH:1])[CH:2]=[O:3]
bonds: broken N1-C2, O3-H4; formed N1-H4
reaction energy: -138 ± 3 kJ/mol
barrier: 99 ± 9 kJ/mol

reactant: NC[C@@H](F)O[C:1]1=N[C@@H:2]1O
product: NCC(F)O[C:1]/N=[CH:2]\O
bonds: broken C1-C2
reaction energy: 35 ± 3 kJ/mol
barrier: 149 ± 3 kJ/mol

reactant: O[C@@H]1[C:2](O[C@H](F)C[NH2:1])=[N:3]1
product: O[C@@H]1[C@:2]2(O[C@H](F)C[NH:1]2)[NH:3]1
bonds: broken N1-H4; formed N1-C2, N3-H4
reaction energy: -73 ± 3 kJ/mol
barrier: 173 ± 3 kJ/mol

reactant: NC[C@@H](F)OC1=[N:1][C@@H:2]1O
product: NCC(F)OC(=[NH:1])[C:2]O
bonds: broken N1-C2, C2-H3; formed N1-H3
reaction energy: 74 ± 3 kJ/mol
barrier: 195 ± 3 kJ/mol

reactant: N[CH2:1][C@@H:2](F)[O:3]C1=[N:4][C@@H]1O
product: N/[CH:1]=[CH:2]/F.OC1C(=[O:3])[NH:4]1
bonds: broken C1-H5, C2-O3; formed N4-H5
reaction energy: 68 ± 3 kJ/mol
barrier: 229 ± 3 kJ/mol

reactant: N[CH2:1][C@H:2](OC1=N[C@@H]1O)[F:3]
product: N/[CH:1]=[CH:2]/OC1=NC1O.[FH:3]
bonds: broken C1-H4, C2-F3; formed F3-H4
reaction energy: 73 ± 3 kJ/mol
barrier: 278 ± 3 kJ/mol

reactant: CO[C:1]1=C([OH:2])NC(=O)C1
product: CO[CH:1]1CC(=O)NC1=[O:2]
bonds: broken O2-H3; formed C1-H3
reaction energy: -105 ± 3 kJ/mol
barrier: 241 ± 3 kJ/mol

reactant: COC1=[C:1]([OH:2])[NH:3]C(=O)C1
product: COC(CC(=O)[NH2:3])=[C:1]=[O:2]
bonds: broken C1-N3, O2-H4; formed N3-H4
reaction energy: 67 ± 3 kJ/mol
barrier: 250 ± 3 kJ/mol

reactant: CO[C:1]1=C([OH:2])N[C:3](=[O:4])C1
product: CO[C@:1]12C[C@@:3]1([OH:4])NC2=[O:2]
bonds: broken O2-H5; formed C1-C3, O4-H5
reaction energy: 150 ± 3 kJ/mol
barrier: 301 ± 3 kJ/mol

reactant: COC1=C(O)NC(=[O:1])[CH2:2]1
product: COc1c(O)[nH]c([OH:1])[cH:2]1
bonds: broken C2-H3; formed O1-H3
reaction energy: 56 ± 3 kJ/mol
barrier: 305 ± 3 kJ/mol

reactant: COC1=C([OH:1])[NH:2]C(=O)C1
product: COC1=C([OH2+:1])[N:2]=C([O-])C1
bonds: broken N2-H3; formed O1-H3
reaction energy: 306 ± 3 kJ/mol
barrier: 324 ± 3 kJ/mol

reactant: CO[C:1]1=C(O)[NH:2]C(=O)C1
product: CO[CH:1]1CC(=O)[N:2]=C1O
bonds: broken N2-H3; formed C1-H3
reaction energy: -35 ± 3 kJ/mol
barrier: 327 ± 3 kJ/mol

reactant: C[C@@H](C(=S)S)[C@:1]1([Br:2])[NH:3][O:4]1
product: CC(C(=S)S)[C:1]([NH:3][Br:2])=[O:4]
bonds: broken C1-Br2, N3-O4; formed Br2-N3
reaction energy: -177 ± 3 kJ/mol
barrier: 126 ± 9 kJ/mol

reactant: C[C@@H]([C:1](S)=[S:2])[C@:3]1(Br)N[O:4]1
product: C[C@H]1[C@@:1]2(S)[S:2][C@:3]1(Br)N[O:4]2
bonds: broken C3-O4; formed C1-O4, S2-C3
reaction energy: 8 ± 3 kJ/mol
barrier: 240 ± 9 kJ/mol

reactant: C[C@@H:1]([C@@]1(Br)NO1)[C:2](=S)[SH:3]
product: C[CH2:1]C1(Br)NO1.S=[C:2]=[S:3]
bonds: broken C1-C2, S3-H4; formed C1-H4
reaction energy: -25 ± 3 kJ/mol
barrier: 335 ± 3 kJ/mol

reactant: C1=C[CH:1]([CH2:2][Cl:3])C=CC1
product: C1=C[C:1](=[CH2:2])C=CC1.[ClH:3]
bonds: broken C1-H4, C2-Cl3; formed Cl3-H4
reaction energy: 38 ± 2 kJ/mol
barrier: 234 ± 2 kJ/mol

reactant: ClCC1[CH:1]=[CH:2][CH2:3]C=[CH:4]1
product: ClC[C@H]1[C@H:1]2[CH2:2][CH:3]=C[C@@H:4]12
bonds: broken C3-H5; formed C1-C4, C2-H5
reaction energy: 48 ± 2 kJ/mol
barrier: 263 ± 2 kJ/mol

reactant: Cl[CH2:3][CH:2]1C=C[CH2:1]C=C1
product: Cl[CH3:3].c1c[cH:2]cc[cH:1]1
bonds: broken C1-H4, C2-C3; formed C3-H4
reaction energy: -45 ± 3 kJ/mol
barrier: 275 ± 2 kJ/mol

reactant: C1=C[CH:2]([CH2:3][Cl:4])[CH:1]=CC1
product: C1=C[CH:2]([Cl:4])[CH2:3][CH:1]=CC1
bonds: broken C1-C2, C3-Cl4; formed C1-C3, C2-Cl4
reaction energy: 23 ± 2 kJ/mol
barrier: 279 ± 2 kJ/mol

reactant: ClC[CH:2]1C=[CH:1]C[CH:4]=[CH:3]1
product: ClC[C:2]1=C[C@H:1]2C[C@H:4]2[CH2:3]1
bonds: broken C2-H5; formed C1-C4, C3-H5
reaction energy: 42 ± 2 kJ/mol
barrier: 280 ± 2 kJ/mol

reactant: Cl[CH2:5][CH:4]1C=[CH:1]C[CH:2]=[CH:3]1
product: Cl[CH2:5][C@@H:3]1[C@H:2]2C[C@H:1]2C=[CH:4]1
bonds: broken C4-C5; formed C1-C2, C3-C5
reaction energy: 45 ± 2 kJ/mol
barrier: 349 ± 9 kJ/mol

reactant: C1=C[CH:2]([Cl:3])C=C[CH2:1]1
product: [ClH:3].c1c[cH:2]cc[cH:1]1
bonds: broken C1-H4, C2-Cl3; formed Cl3-H4
reaction energy: -69 ± 2 kJ/mol
barrier: 130 ± 2 kJ/mol

reactant: C1=C[CH:2]([Cl:3])C=[CH:1]C1
product: C1=C[CH:2]=C[CH:1]([Cl:3])C1
bonds: broken C2-Cl3; formed C1-Cl3
reaction energy: -3 ± 2 kJ/mol
barrier: 172 ± 2 kJ/mol

reactant: ClC1[CH:2]=[CH:1][CH2:4]C=[CH:3]1
product: Cl[C@@H]1[C@@H:2]2[CH2:1][CH:4]=C[C@H:3]12
bonds: broken C4-H5; formed C1-H5, C2-C3
reaction energy: 59 ± 2 kJ/mol
barrier: 238 ± 2 kJ/mol

reactant: Cl[CH:4]1C=[CH:1]C[CH:2]=[CH:3]1
product: Cl[C:4]1=C[C@H:1]2C[C@H:2]2[CH2:3]1
bonds: broken C4-H5; formed C1-C2, C3-H5
reaction energy: 48 ± 2 kJ/mol
barrier: 288 ± 2 kJ/mol

reactant: CC(=S)[O:1][O:2]C1(F)CC=[NH+][CH-:3]1
product: CC(=S)[O-:1].F[C@@]12CC=[NH+][C@@H:3]1[O:2]2
bonds: broken O1-O2; formed O2-C3
reaction energy: -80 ± 9 kJ/mol
barrier: 48 ± 9 kJ/mol

reactant: CC(=S)OOC1(F)[CH2:1]C=[NH+][CH-:2]1
product: CC(=S)OOC1(F)[CH:1]=CN[CH2:2]1
bonds: broken C1-H3; formed C2-H3
reaction energy: -125 ± 3 kJ/mol
barrier: 130 ± 3 kJ/mol

reactant: CC(=S)OOC1(F)[CH-][NH+:2]=[CH:1]C1
product: CC(=S)OOC1(F)C=[N:2][CH2:1]C1
bonds: broken N2-H3; formed C1-H3
reaction energy: -133 ± 3 kJ/mol
barrier: 171 ± 3 kJ/mol